[4+2] cycloaddition, calculated reaction energy and barrier (electronic energies, gas phase; relative to separate molecules; from a machine-learned potential)

(reaction energy, barrier; kJ/mol)
C=CC(=C)OC.C=CCCC(=O)O → COC1=CCC(CCC(=O)O)CC1: -183 ± 2, 113 ± 2
C=C/C=C\OC.N#CCC(=O)O → CO[C@H]1C=CC[C@@](O)(CC#N)O1: -76 ± 4, 118 ± 4
C=CC(=C)OC.O=C(O)CCCO → COC1=CCOC(O)(CCCO)C1: -26 ± 2, 161 ± 2
C=CC(=C)OC.O=C(O)CCF → COC1=CCOC(O)(CCF)C1: -36 ± 4, 166 ± 4
O=C(O)Cc1ccncc1.c1cc[nH]c1 → O=C(O)CC1=C[C@H]2N=C[C@@H]1[C@@H]1NC=C[C@@H]12: 67 ± 4, 176 ± 4
O=C(O)CCF.c1cc[nH]c1 → O[C@]1(CCF)O[C@@H]2C=C[C@H]1N2: 123 ± 3, 180 ± 3